Calculated reactions, lowest barriers found (gas phase, no zero-point energy; products in contact; closed-shell steps only; from a machine-learned potential)

From CCC1CC(C)=NC(Br)=C1O

| product | barrier (kJ/mol) | reaction energy (kJ/mol) | kind |
|---|---|---|---|
| CCC1=C(O)C(Br)=NC(C)C1 | 210 ± 3 | 5 ± 3 | [1,5] hydrogen shift |
| C=C(C)/N=C(Br)\C(O)=C\CC | 236 ± 3 | 101 ± 3 | ring opening |
| C[C@@H]1C[C@H]2[C@@H](C)[C@@]2(O)C(Br)=N1 | 276 ± 3 | 63 ± 3 |  |
| C[C@@]12CC[C@@H](C1)[C@@H](O)C(Br)=N2 | 278 ± 9 | -37 ± 3 |  |
| C=C1C[C@@H](CC)[C@H](O)C(Br)=N1 | 286 ± 3 | 25 ± 3 | [1,5] hydrogen shift |
| C[C@@H]1C[C@H]2CC[C@@]2(O)C(Br)=N1 | 287 ± 9 | 31 ± 3 |  |
| CC[C@@H]1[C@@H]2[C@H](C)N=C(Br)[C@@]21O | 292 ± 3 | 76 ± 3 |  |
| CC[C@@H]1C[C@@H](C)N=C(Br)C1=O | 312 ± 9 | -9 ± 3 | [1,5] hydrogen shift |
| CCCC/C(C)=N\C(Br)=C=O | 397 ± 3 | 121 ± 3 |  |

* * *

From CC(C)(C)[N+]#C/C=C\C(N)=O

| product | barrier (kJ/mol) | reaction energy (kJ/mol) | kind |
|---|---|---|---|
| C=CC#[N+]C(C)(C)C.N=C=O | 359 ± 3 | 65 ± 3 | loss of isocyanic acid |